Isomers by computed energy, kcal/mol (gas phase, no zero-point energy; best shapes found; from a machine-learned potential, ±0.6 kcal/mol)

CC1(P(N)N)CCNC1 < CC1(N)CCNCP1N < CCNCP(N)C(C)=N < C=NCP(N)C(C)(C)N < CC1([NH3+])[CH-]CNCP1N
0.0, 9.8, 19.7, 25.0, 80.8

CC(=C=O)C[SiH](N)O < C[C@@]1(C(N)=O)C[Si@H]1O < C[C@@]1(C(=N)O)C[Si@H]1O
0.0, 16.2, 28.1

O=C1C=CCCC1C=S < O=C=C=CCC/C=C/S < OC1=C=CCCC1C=S
0.0, 42.4, 50.8

O=C(S)C(O)Br < OC(=S)C(O)Br < O/C=C(\O)SBr < O/C(S)=C(\O)Br
0.0, 1.5, 11.7, 20.7